Ring closure (ring of 5), calculated (gas phase, no zero-point energy; ±0.5 kcal/mol)

barrier, reaction energy in kcal/mol
ClCC1C[CH+]CCC1>>C1C[C@H]2C[Cl+][C@@H](C1)C2  2.0  -13.0
O=C(O)C1C[CH+]CCC1>>[OH+]=C1O[C@H]2CCC[C@@H]1C2  2.6  -28.8
C=C(C)SC(F)=C=O>>CC1=[S+]C(F)=C([O-])C1  22.5  0.1
CC#COC(C)=C=CC>>C/C=C1\C(C)=[C-][O+]=C1C  22.6  -6.4
C=C(C)C/C([O-])=C/C(C)=O>>CC(=O)C1C[C-](C)CC1=O  50.1  38.2
C=CC(=C)C(N)N>>[CH2-]C1=CC[NH2+]C1N  50.1  43.1
C=C(N)N/N=C\OC>>COC1CC(N)=[NH+][N-]1  50.7  13.4